Calculated start, saddle point and product (gas phase, electronic energies; from a machine-learned potential, ±2 kJ/mol)

C=C=C(Cl)NCC=O → C=C/C(Cl)=[NH+]\C=C/[O-] ([1,4] hydrogen shift)

14
reactant, positions in Å
C -1.329 -0.275 -1.919
C -0.831 0.568 -1.053
C -0.180 1.377 -0.256
Cl -0.099 3.076 -0.600
N 0.521 1.022 0.897
C 0.378 -0.343 1.328
C 1.183 -1.323 0.504
O 1.930 -1.026 -0.389
H -2.378 -0.544 -1.914
H -0.701 -0.725 -2.680
H 0.413 1.703 1.632
H -0.665 -0.692 1.313
H 0.730 -0.429 2.359
H 1.026 -2.379 0.794

14
transition state, 119 kJ/mol above the reactant
C -1.264 -0.141 -1.855
C -0.947 0.345 -0.654
C -0.083 1.307 -0.169
Cl -0.007 2.934 -0.688
N 0.571 0.974 0.953
C 0.350 -0.363 1.333
C 1.094 -1.410 0.618
O 1.649 -1.265 -0.450
H -2.107 -0.806 -1.982
H -0.665 0.076 -2.731
H 0.915 1.682 1.578
H -0.833 -0.408 0.547
H 0.269 -0.515 2.405
H 1.055 -2.398 1.110

14
product, -19 kJ/mol relative to the reactant
C -1.273 0.328 -2.145
C -0.829 0.118 -0.896
C 0.005 1.026 -0.173
Cl 0.327 2.602 -0.782
N 0.482 0.794 1.042
C 0.622 -0.392 1.710
C 0.929 -1.611 1.050
O 1.002 -1.788 -0.166
H -1.942 -0.381 -2.607
H -0.966 1.188 -2.722
H 0.808 1.620 1.529
H -1.117 -0.766 -0.348
H 0.782 -0.297 2.771
H 1.166 -2.429 1.749

Changing bonds at start, saddle and product (Å; atoms numbered as listed): C6-H12 1.10, 1.42, 2.72; C2-H12 2.69, 1.42, 1.08


NCC(O)CSCO → C=O.NCC(O)CS (loss of formaldehyde)

19
reactant, positions in Å
N -2.651 0.445 1.129
C -1.607 -0.573 1.172
C -0.743 -0.499 -0.081
O 0.177 -1.581 -0.109
C 0.061 0.783 -0.119
S 0.912 1.085 -1.683
C 2.454 0.197 -1.380
O 3.253 0.779 -0.374
H -3.104 0.530 2.027
H -3.369 0.189 0.464
H -1.990 -1.597 1.263
H -0.973 -0.390 2.040
H -1.390 -0.534 -0.967
H -0.320 -2.400 -0.165
H -0.614 1.621 0.044
H 0.805 0.779 0.678
H 2.232 -0.813 -1.056
H 2.963 0.177 -2.345
H 3.377 1.704 -0.603

19
transition state, 219 kJ/mol above the reactant
N -2.528 0.592 1.202
C -1.613 -0.541 1.127
C -0.770 -0.448 -0.139
O 0.019 -1.616 -0.306
C 0.180 0.727 -0.067
S 1.017 1.030 -1.642
C 2.789 -0.007 -1.175
O 3.285 0.944 -0.434
H -2.934 0.666 2.124
H -3.294 0.477 0.552
H -2.114 -1.517 1.133
H -0.948 -0.516 1.991
H -1.438 -0.317 -0.999
H -0.565 -2.367 -0.421
H -0.383 1.621 0.190
H 0.951 0.554 0.686
H 2.439 -0.932 -0.708
H 3.165 -0.145 -2.195
H 2.217 1.702 -0.983

19
product, 67 kJ/mol relative to the reactant
N -2.244 0.636 1.540
C -1.403 -0.486 1.139
C -0.885 -0.278 -0.278
O -0.162 -1.425 -0.714
C 0.064 0.895 -0.351
S 0.629 1.115 -2.066
C 3.142 -0.608 -0.651
O 3.233 -0.107 0.445
H -2.402 0.622 2.538
H -3.153 0.578 1.100
H -1.914 -1.456 1.175
H -0.549 -0.546 1.813
H -1.731 -0.093 -0.950
H -0.773 -2.160 -0.789
H -0.461 1.788 -0.022
H 0.918 0.713 0.299
H 2.296 -1.251 -0.922
H 3.909 -0.436 -1.421
H 0.959 2.405 -1.946

Bond lengths, start to saddle to product (Å; atoms in order): S6-C7 1.80, 2.11, 3.36; O8-H19 0.96, 1.42, 4.15; S6-H19 2.76, 1.53, 1.34